Computed activation energies (electronic energies, gas phase; closed-shell steps only; from a machine-learned potential)

From C#CC(C)(Cl)C#CC
* C#CC(C)=C=C(C)Cl, activation energy 46.6 ± 0.6 kcal/mol
* C#CC(=C)C#CC.Cl, activation energy 48.2 ± 0.6 kcal/mol
* CC#CC(C)=C=CCl, activation energy 48.7 ± 2.1 kcal/mol
* C=C=C1C(=C)C1(C)Cl, activation energy 49.6 ± 0.6 kcal/mol
* C#CC(C)=C=C=C.Cl, activation energy 50.8 ± 0.6 kcal/mol

From C[C@@H]1C=CCO[C@@H]1O
* CC(C=O)/C=C\CO, activation energy 47.0 ± 0.3 kcal/mol
* C/C=C/CCOC=O, activation energy 57.3 ± 0.3 kcal/mol
* C[C@@H]1C[C@H]2CO[C@@H]1O2, activation energy 75.8 ± 0.3 kcal/mol
* C[C@H]1[C@@H]2OCC[C@H]1O2, activation energy 80.2 ± 0.3 kcal/mol
* CC/C=C\COC=O, activation energy 83.3 ± 0.3 kcal/mol

From C/N=C1/NCPN1
* CNC1=NCPN1, activation energy 47.0 ± 0.5 kcal/mol
* C/N=C1\N[P-]C[NH2+]1, activation energy 53.4 ± 0.5 kcal/mol
* C=NC1=NPCN1.[H][H], activation energy 62.5 ± 0.5 kcal/mol
* CNC1=[NH+][P-]CN1, activation energy 75.9 ± 0.6 kcal/mol
* CN=C=NCPN, activation energy 76.3 ± 0.5 kcal/mol
* C/N=C/NCP=N, activation energy 82.6 ± 0.5 kcal/mol
* CN1PCNC1=N, activation energy 93.7 ± 0.6 kcal/mol

From CC[C@@](C)(Br)[C@]1(C)CS1
* CCC(C)(Br)/C(C)=C/S, activation energy 56.9 ± 2.1 kcal/mol
* C=C(CS)C(C)(Br)CC, activation energy 62.1 ± 0.6 kcal/mol

From C=COC(N)CC(=C)S
* C=C(S)CC=N.CC=O, activation energy 36.3 ± 0.6 kcal/mol
* C=C(S)/C=C/N.CC=O, activation energy 40.2 ± 0.7 kcal/mol
* C=C(S)/C=C\N.CC=O, activation energy 40.6 ± 0.6 kcal/mol
* NC1CC(=S)CCCO1, activation energy 41.7 ± 0.6 kcal/mol
* C=C(S)CC=N.C=CO, activation energy 50.3 ± 0.6 kcal/mol
* C=COC(N)CC(C)=S, activation energy 57.6 ± 0.7 kcal/mol

From C1C2=C1S2
* C=C1[C]S1, activation energy 2.9 ± 0.3 kcal/mol

From CCN(CC)C(C)S
* CC[NH+](CC)C(C)[S-], activation energy 27.4 ± 0.6 kcal/mol
* C=CS.CCNCC, activation energy 68.1 ± 0.6 kcal/mol
* C=C.CCNC(C)S, activation energy 69.8 ± 0.6 kcal/mol
* C.CCN(C=S)CC, activation energy 79.5 ± 0.6 kcal/mol

From CSCC([O-])(F)CC#N
* CSC/C([O-])=C\C#N.F, activation energy 7.6 ± 0.7 kcal/mol
* CSC([O-])(F)CCC#N, activation energy 39.7 ± 0.6 kcal/mol
* CSCC(=O)CF.[C-]#N, activation energy 41.3 ± 0.6 kcal/mol